Easiest reactions found, calculated (gas phase, electronic energies; relative to separate molecules; products apart, ions in contact; closed-shell steps only)

reaction, reaction energy, barrier (kJ/mol)
C=P(C)(C)C.CC(C)CN -> CC(C)CCP(C)(C)(C)N | -74 ± 3 | 340 ± 4
N#COC#CO.ONCCF -> N#CO/[C-]=C(\O)[OH+]NCCF | 84 ± 3 | 109 ± 3
N#COC#CO.ONCCF -> N#CO/C(=C\O)ONCCF | -243 ± 3 | 173 ± 3
N#COC#CO.ONCCF -> N=C(OC#CO)ONCCF | -138 ± 3 | 177 ± 3
NN=C=C=O.ONC(=S)Cl -> N[NH+]=C=C([O-])S/C(Cl)=N/O | -35 ± 3 | 32 ± 3
NN=C=C=O.ONC(=S)Cl -> N[NH+]=C=C([O-])ONC(=S)Cl | -63 ± 3 | 42 ± 3
O=C/C=C\[SiH3] -> C1=CO[SiH2]C1 | -154 ± 1 | 139 ± 1
O=C/C=C\[SiH3] -> O/C=C\C=[SiH2] | 95 ± 1 | 170 ± 1
O=C/C=C\[SiH3] -> C1=C[SiH2]OC1 | -150 ± 1 | 248 ± 2
O=C/C=C\[SiH3] -> O=CCC=[SiH2] | 87 ± 2 | 298 ± 2
O=C/C=C\[SiH3] -> OC=C=C[SiH3] | 92 ± 1 | 308 ± 2
C=C[C@H](N)[C@@H](CC)OC -> C=[C-][C@H]([NH3+])[C@@H](CC)OC | 276 ± 3 | 308 ± 3
C=C[C@H](N)[C@@H](CC)OC -> CC[C@@H](OC)[C@H]1N[C@@H]1C | 28 ± 3 | 323 ± 3
C=C[C@H](N)[C@@H](CC)OC -> CC/C=C/N.CCC=O | -8 ± 3 | 353 ± 3
C=C[C@H](N)[C@@H](CC)OC -> CO[C@@H]1CC[C@@H](C)[C@@H]1N | -79 ± 3 | 372 ± 3
C=C[C@H](N)[C@@H](CC)OC -> CO[C@@H]1CCCC[C@@H]1N | -98 ± 3 | 425 ± 3
C=C[C@H](N)[C@@H](CC)OC -> C/C=C\[C@H](N)[C@H](O)CC | -53 ± 3 | 453 ± 3
B.NCC1CC1 -> BC1(CN)CC1.[H][H] | -16 ± 2 | 55 ± 2
B.NCC1CC1 -> BCCCCN | -162 ± 2 | 96 ± 2
B.NCC1CC1 -> [BH4-].[NH3+]C=C1CC1 | 157 ± 2 | 305 ± 2
NCC(F)F.O=CO -> OC(O)NCC(F)F | 2 ± 2 | 155 ± 2
NCC(F)F.O=CO -> O.O=CNCC(F)F | -21 ± 2 | 178 ± 2
NCC(F)F.O=CO -> NCC(F)F.O.[C-]#[O+] | 38 ± 2 | 190 ± 2
NCC(F)F.O=CO -> NC[C@H](F)O[C@@H](O)F | -5 ± 2 | 321 ± 2
NCC(F)F.O=CO -> NC(C=O)C(F)F.O | 43 ± 2 | 343 ± 2
NCC(F)F.O=CO -> NCC(F)(F)C(O)O | -5 ± 2 | 363 ± 2
S=C=C=CC1CN1 -> C=[NH+]/C=C/C#C[S-] | 17 ± 2 | 150 ± 9
S=C=C=CC1CN1 -> C#CC(=S)CC=N | -48 ± 2 | 243 ± 2
S=C=C=CC1CN1 -> S=C=C=[C-]C1C[NH2+]1 | 228 ± 9 | 261 ± 2
S=C=C=CC1CN1 -> S=C=C[C@H]1[C@@H]2CN12 | 30 ± 2 | 274 ± 2
S=C=C=CC1CN1 -> SC#C/C=C1\CN1 | 51 ± 2 | 275 ± 2
S=C=C=CC1CN1 -> [C]1SNCC2C=C12 | 176 ± 2 | 280 ± 2
C[C@H]1CC(=O)CC[C@@]1(C)O -> C=C1CCC(=O)CC1C.O | 67 ± 2 | 295 ± 2
C[C@H]1CC(=O)CC[C@@]1(C)O -> CC[C@@]1(C)OC(=O)C[C@@H]1C | -34 ± 2 | 343 ± 2
C[C@H]1CC(=O)CC[C@@]1(C)O -> CCCC(=O)CCC(C)=O | 24 ± 2 | 363 ± 2
C[C@H]1CC(=O)CC[C@@]1(C)O -> CCC(=O)CC(C)C(C)=O | 19 ± 2 | 364 ± 2
C[C@H]1CC(=O)CC[C@@]1(C)O -> C=C[C@@](C)(O)[C@@H](C)CC=O | 122 ± 2 | 365 ± 2
C[C@H]1CC(=O)CC[C@@]1(C)O -> CC[C@@](C)(O)[C@@H](C)C=C=O | 109 ± 2 | 378 ± 2
C#CC/C=C/C=O.C=P -> C#C/C=C/C(C=O)PC | -126 ± 3 | 72 ± 3
C#CC/C=C/C=O.C=P -> O=C/C=C/C=C=CCP | -134 ± 3 | 77 ± 3
C#CC/C=C/C=O.C=P -> C#C/C=C\C(C=O)CP | -103 ± 3 | 94 ± 3
C#CC/C=C/C=O.C=P -> C=PC(=C)C/C=C/C=O | -180 ± 3 | 130 ± 3
C#CC/C=C/C=O.C=P -> C#CCC(CC=O)P=C | -94 ± 3 | 266 ± 3
NCCC(CC(=O)CN)SN -> NCC[C@H]1C[C@@](O)(CN)NS1 | -24 ± 3 | 261 ± 9
NCCC(CC(=O)CN)SN -> C=C(O)CN.NC/C=C/SN | 132 ± 3 | 269 ± 3
NCCC(CC(=O)CN)SN -> N/C=C(/O)CC(CCN)SN | 35 ± 3 | 275 ± 3
NCCC(CC(=O)CN)SN -> NCCC(/C=C(/O)CN)SN | 39 ± 3 | 289 ± 3
NCCC(CC(=O)CN)SN -> CC(CCN)SN.NC=C=O | 138 ± 3 | 354 ± 3
NCCC(CC(=O)CN)SN -> C=N.CC(CC(=O)CN)SN | 84 ± 3 | 446 ± 3
N[C@H]1C[C@H]2SCS[C@@]2(O)C1 -> N[C@@H]1CC(=O)[C@H](SCS)C1 | 31 ± 3 | 196 ± 3
N[C@H]1C[C@H]2SCS[C@@]2(O)C1 -> N[C@@H]1C=C(O)[C@H](SCS)C1 | 67 ± 3 | 230 ± 3
N[C@H]1C[C@H]2SCS[C@@]2(O)C1 -> NC1CC2=C(C1)SCS2.O | 54 ± 3 | 275 ± 3
N[C@H]1C[C@H]2SCS[C@@]2(O)C1 -> N.O[C@]12C=CC[C@H]1SCS2 | 58 ± 3 | 280 ± 3
N[C@H]1C[C@H]2SCS[C@@]2(O)C1 -> N[C@@H]1C=C2SCS[C@@H]2C1.O | 56 ± 3 | 319 ± 3
N[C@H]1C[C@H]2SCS[C@@]2(O)C1 -> N[C@H]1C=C[C@@](O)(SCS)C1 | 85 ± 3 | 325 ± 3
N[C@H]1C[C@H]2SCS[C@@]2(O)C1 -> NC1CCSCSC(=O)C1 | 23 ± 3 | 334 ± 3